[1,5] hydrogen shift: 15 computed examples (gas phase, no zero-point energy; closed-shell steps only; machine-learned potential)

(reaction energy, barrier; kcal/mol)
C=NC(=C=S)COC → C=N/C(=C\[S-])C[O+]=C: 36.6 ± 2.1, 46.1 ± 2.1
CC1CC(=C=C=O)O1 → CC1C=C(C#CO)O1: 34.1 ± 0.3, 84.1 ± 0.3
N/C=N/C=C/CCO → NC/N=C/C=C\CO: 11.8 ± 0.6, 97.8 ± 0.6
CC1=CCCC=C1CCl → CC1=C(CCl)C=CCC1: 0.3 ± 0.6, 45.9 ± 0.6
C=CC(=N/C)/N=C/NC → C=C/C(N=C)=N/CNC: 18.1 ± 0.6, 40.6 ± 0.6
C=C/C(CCl)=C(/C)[SiH3] → C=C([SiH3])/C(=C/C)CCl: -1.7 ± 0.6, 86.2 ± 0.6
CC(N)=C=CS → CC([NH3+])=C=C[S-]: 31.4 ± 0.5, 34.0 ± 0.5
C=C(N)C1=CCCC1 → C/C(N)=C1\C=CCC1: -1.9 ± 0.6, 80.5 ± 0.6
O=C([O-])CC(=O)C(F)F → O=C(O)CC([O-])=C(F)F: 24.0 ± 0.6, 24.7 ± 0.6
C#C/N=C(/C)CP → C=C=N/C(C)=C\P: -7.3 ± 0.5, 51.3 ± 0.6
N#CC(=N)CC(O)=C=S → N#CC(=[NH2+])CC([O-])=C=S: 17.8 ± 0.6, 21.7 ± 0.7
CC(=O)/C(C)=C(\C)SCS → C=C(SCS)/C(C)=C(/C)O: 7.9 ± 0.7, 29.5 ± 0.7
CC1=CC(=N)C[C@@H]2[C@H](C)[C@@H]12 → CC1=C2[C@@H](C)[C@H]2CC(N)=C1: -8.3 ± 0.7, 81.2 ± 0.7
CC1=CC(=O)C(N)CC1 → CC1=CCC(N)C(O)=C1: 9.6 ± 0.6, 88.4 ± 0.6
CSC/C(=C/N)C(N)=O → CSC/C(C=N)=C(\N)O: 12.0 ± 0.6, 12.5 ± 0.6